Lowest calculated barriers found (gas phase, no zero-point energy; products apart; closed-shell steps only; from a machine-learned potential)

Start: CNCC(F)CS

| product | barrier (kcal/mol) | reaction energy (kcal/mol) | kind |
|---|---|---|---|
| CN/C=C\CS.F | 63.4 ± 0.5 | 9.8 ± 0.5 | loss of hydrogen fluoride |
| C[NH2+]C[C-](F)CS | 70.7 ± 0.5 | 67.1 ± 0.5 | [1,3] hydrogen shift |
| C=C(F)CNC.S | 80.8 ± 2.1 | 20.6 ± 0.5 | loss of hydrogen sulfide |
| CNCCC(F)S | 93.2 ± 2.1 | 2.4 ± 0.5 |  |